Easiest reactions found, calculated (electronic energies, gas phase; relative to the pair in contact; products in contact; ±0.7 kcal/mol)

reaction, barrier, reaction energy (kcal/mol)
N#CC1CC1.O=P([O-])(O)O>>N#C[CH-]CCOP(=O)(O)O  43  31
N#CC1CC1.O=P([O-])(O)O>>N#CC1(P([O-])(O)(O)O)CC1  54  43
N#CC1CC1.O=P([O-])(O)O>>O=P(O)(O)OC1CC1.[C-]#N  76  49
N#Cc1ccncc1.[F-]>>N#CC1=C[CH-]N=CC1F  7  6
N#Cc1ccncc1.[F-]>>N#CC1=CC(=N)C=C1.[F-]  73  14